Computed reactions and their energies (gas phase, electronic energies; reactants and products apart; ±0.03 eV)

C1=NN[SiH2]C1.C1=N[C@H]2O[C@H]2C1
  C1=N[C@H]2C[C@@H]1O[SiH2]C/C=N\N2   reaction energy -1.80 eV
  C1[SiH2]N=N[C@@H]1[C@@H]1C[C@@H]2O[C@@H]2N1   reaction energy -0.35 eV
  C1=NN[Si@@H](O[C@H]2CCC=N2)C1   reaction energy -3.24 eV
  [O-]C1=NC2CC1[NH+]1NC2C[SiH2]1   reaction energy -0.60 eV

CCC1(C)C=C=C(C)NN1
  C#CC(C)=N.CCC(C)=N   reaction energy -0.60 eV
  C=C=C(C)NN/C(C)=C\C   reaction energy -0.16 eV

CC1[BH-]2C=[N+]21.OC#CCF
  CC1[BH-]=CN1C(=C=[OH+])CF   reaction energy -0.36 eV
  C=NC(C)BOC#CCF   reaction energy -2.47 eV
  CC1=[N+]2[BH-]1C2/C(O)=C/CF   reaction energy -2.48 eV